Lowest calculated barriers found (gas phase, electronic energies; relative to separate molecules; products apart, ions in contact; closed-shell steps only)

From B[C@]1(N)[C@@H](Cl)N1C
- CN1[C@H](Cl)[C@@]12[BH2-][NH2+]2: barrier 4 ± 1 kcal/mol; ΔE = -6 ± 1 kcal/mol

* * *

From C=[N+](CCC(=O)O)COC
- C=NCCC(=[OH+])OC.C=O: barrier 55 ± 1 kcal/mol; ΔE = +34 ± 1 kcal/mol
- C=[N+](CC)COC.O=C=O: barrier 82 ± 1 kcal/mol; ΔE = -8 ± 1 kcal/mol
- O=C(O)CC[NH+]1CCOC1: barrier 89 ± 1 kcal/mol; ΔE = -12 ± 1 kcal/mol
- C=[N+](CCO)COC.[C-]#[O+]: barrier 119 ± 1 kcal/mol; ΔE = +28 ± 1 kcal/mol

* * *

From CSN(CCl)C(C)=O
- C/C(O)=N\CCl.C=S: barrier 47 ± 1 kcal/mol; ΔE = +29 ± 1 kcal/mol
- C/C(O)=N/CCl.C=S: barrier 58 ± 1 kcal/mol; ΔE = +29 ± 1 kcal/mol
- C=S.CC(=O)NCCl: barrier 69 ± 1 kcal/mol; ΔE = +16 ± 1 kcal/mol
- C=C(O)N(CCl)SC: barrier 70 ± 1 kcal/mol; ΔE = +22 ± 1 kcal/mol
- C=C=O.CSNCCl: barrier 78 ± 1 kcal/mol; ΔE = +38 ± 1 kcal/mol

* * *

From C=CC(O)(CC)COC
- C=C/C(=C/OC)CC.O: barrier 71 ± 1 kcal/mol; ΔE = +8 ± 1 kcal/mol
- C=C/C(=C/C)COC.O: barrier 75 ± 1 kcal/mol; ΔE = +13 ± 1 kcal/mol
- C=C=C(CC)COC.O: barrier 78 ± 1 kcal/mol; ΔE = +25 ± 1 kcal/mol
- C=CC(=O)COC.CC: barrier 86 ± 1 kcal/mol; ΔE = +12 ± 1 kcal/mol
- C=C.CCC(=O)COC: barrier 87 ± 1 kcal/mol; ΔE = +14 ± 1 kcal/mol
- C=CC(=O)CC.COC: barrier 93 ± 1 kcal/mol; ΔE = +11 ± 1 kcal/mol

* * *

From N#CC1(CO)CCCSC1
- C=O.N=C=C1CCCSC1: barrier 58 ± 1 kcal/mol; ΔE = +47 ± 1 kcal/mol
- C=O.N#CC1CCCSC1: barrier 96 ± 1 kcal/mol; ΔE = +20 ± 1 kcal/mol
- OC[C@]12[C]N[C@H](CSC1)C2: barrier 98 ± 1 kcal/mol; ΔE = +39 ± 1 kcal/mol

* * *

From C/N=C(/Cl)C#CCl
- C=NC(Cl)=C=CCl: barrier 41 ± 1 kcal/mol; ΔE = -2 ± 1 kcal/mol

* * *

From NCC(=O)CN=S
- N/C=C(\[O-])C[NH+]=S: barrier 30 ± 2 kcal/mol; ΔE = 0 ± 2 kcal/mol
- N/C=C(/[O-])C[NH+]=S: barrier 35 ± 2 kcal/mol; ΔE = +1 ± 2 kcal/mol
- C=NS.NC=C=O: barrier 45 ± 2 kcal/mol; ΔE = +18 ± 2 kcal/mol
- NCC1C=NSO1: barrier 47 ± 2 kcal/mol; ΔE = -12 ± 2 kcal/mol
- NCC(=O)/C=N/S: barrier 49 ± 2 kcal/mol; ΔE = -19 ± 2 kcal/mol
- NCC1(O)C=NS1: barrier 54 ± 2 kcal/mol; ΔE = -7 ± 2 kcal/mol

* * *

From C=CC#CC(=O)C(S)=C=N
- C=CC#CC(=O)C1(S)C=N1: barrier 60 ± 1 kcal/mol; ΔE = +20 ± 1 kcal/mol

* * *

From CB(C)CC(F)F
- C=CF.CB(C)F: barrier 23 ± 1 kcal/mol; ΔE = -11 ± 1 kcal/mol
- CB(C)/C=C/F.F: barrier 59 ± 1 kcal/mol; ΔE = +17 ± 1 kcal/mol
- C.C/B=C\C(F)F: barrier 65 ± 1 kcal/mol; ΔE = +45 ± 1 kcal/mol
- C.C/B=C/C(F)F: barrier 66 ± 1 kcal/mol; ΔE = +45 ± 1 kcal/mol

* * *

From BrN=C1CC1.[SiH3][C@H]1C2=C[C@@H]21
- [SiH3]C1=C2[C@@H]1[C@H]2C1(NBr)CC1: barrier 12 ± 1 kcal/mol; ΔE = -34 ± 1 kcal/mol
- [SiH3][C@@H]1C=C[C@H]1[C@H]1C/C1=N\Br: barrier 17 ± 1 kcal/mol; ΔE = -74 ± 1 kcal/mol
- BrN([SiH2][C@H]1C2=C[C@@H]21)C1CC1: barrier 32 ± 1 kcal/mol; ΔE = -45 ± 1 kcal/mol

* * *

From C#C[C@]12CN[C@H](O1)S2
- C#CC(=S)CNC=O: barrier 11 ± 1 kcal/mol; ΔE = -33 ± 1 kcal/mol
- C#CC(=O)CNC=S: barrier 18 ± 1 kcal/mol; ΔE = -32 ± 1 kcal/mol

* * *

From C=C/N=C(/F)Cl.C[C@]12C=N[C@H]1C2
- C=C[N-][C@](F)(Cl)[N+]1=C[C@]2(C)C[C@H]12: barrier 12 ± 1 kcal/mol; ΔE = +10 ± 1 kcal/mol